Calculated reactions, lowest barriers found (gas phase, electronic energies; reactants and products apart; closed-shell steps only; ±3 kJ/mol)

{
 "reactant": "BC.N#CCC(=O)F",
 "reactions_kj_mol": [
  {
   "product": "CBN=CCC(=O)F",
   "barrier": 23,
   "reaction_energy": -176,
   "type": "addition"
  },
  {
   "product": "CBF.N#CCC=O",
   "barrier": 60,
   "reaction_energy": -162
  }
 ]
}

{
 "reactant": "C/C=C/S[SiH3].C=C1[SiH2]C1C",
 "reactions_kj_mol": [
  {
   "product": "C/C=C1/C[C@H](S[SiH3])[C@@H](C)[SiH2]1",
   "barrier": 106,
   "reaction_energy": -270
  },
  {
   "product": "C=C[C@H](C[C@H]1[SiH2][C@H]1C)S[SiH3]",
   "barrier": 125,
   "reaction_energy": -120,
   "type": "addition"
  },
  {
   "product": "CC1=C(CC(C)CS[SiH3])[SiH2]1",
   "barrier": 131,
   "reaction_energy": -138,
   "type": "addition"
  },
  {
   "product": "CCC(CC1=C(C)[SiH2]1)S[SiH3]",
   "barrier": 137,
   "reaction_energy": -139,
   "type": "addition"
  },
  {
   "product": "C=C[C@H](S[SiH3])[C@@]1(C)[SiH2][C@@H]1C",
   "barrier": 143,
   "reaction_energy": -127,
   "type": "addition"
  },
  {
   "product": "C/C=C/S[SiH2]C[C@H]1[SiH2][C@H]1C",
   "barrier": 194,
   "reaction_energy": -163,
   "type": "addition"
  },
  {
   "product": "C=C1[SiH2][C@]1(C)[C@@H](CC)S[SiH3]",
   "barrier": 339,
   "reaction_energy": -107,
   "type": "addition"
  }
 ]
}

{
 "reactant": "C=CCC1OCSN1C",
 "reactions_kj_mol": [
  {
   "product": "C=CCC(NC)OC=S",
   "barrier": 296,
   "reaction_energy": -30
  },
  {
   "product": "C[C@H]1C[C@@H]2O[C@H]1SN2C",
   "barrier": 366,
   "reaction_energy": -73
  }
 ]
}